Calculated reactions (electronic energies, gas phase; closed-shell steps only; from a machine-learned potential, ±2 kcal/mol)

C=C(C=S)[CH:1]1[NH:2][O:3]1>>C=C(C=S)[C:1]([NH2:2])=[O:3]
broken C1–H4, N2–O3; formed N2–H4
barrier 41.9 kcal/mol

C=C(C=S)[CH:1]1N[O:2]1>>C=C(C=S)/[CH:1]=[NH+]/[O-:2]
broken C1–O2
barrier 44.4 kcal/mol